Calculated barriers (gas phase, no zero-point energy; relative to separate molecules; closed-shell steps only; machine-learned potential)

reaction, barrier (kcal/mol)
C=C(N)SCF.O=C(Cl)SCBr -> N=C(CC(O)(Cl)SCBr)SCF | 17 ± 1
C=C(N)SCF.O=C(Cl)SCBr -> C=C(NC(=O)SCBr)SCF.Cl | 22 ± 1
C=C(N)SCF.O=C(Cl)SCBr -> C=C(NC(=O)Cl)SCF.SCBr | 44 ± 1
C=C(N)SCF.O=C(Cl)SCBr -> N=C(COC(Cl)SCBr)SCF | 53 ± 1
CC1=C(F)C(CN)CO1 -> C=N.CC1OCC=C1F | 60 ± 1
CC1=C(F)C(CN)CO1 -> C=C1COC(C)=C1F.N | 66 ± 1
CC1=C(F)C(CN)CO1 -> CC(=O)/C(F)=C(\C)CN | 66 ± 1
CC1=C(F)C(CN)CO1 -> C[C@H]1OC[C@@H]2CN[C@@]21F | 78 ± 1
CC1=C(F)C(CN)CO1 -> C=N.CC1=C(F)CCO1 | 105 ± 1
COC(C)CCC(C)C -> C=CCCC(C)C.CO | 68 ± 1
CCC(S)O/C=C\O -> CCC=S.O=CCO | 38 ± 1
CCC(S)O/C=C\O -> CCC=S.O/C=C\O | 46 ± 1
CCC(S)O/C=C\O -> CCC=[SH+].[O-]/C=C\O | 48 ± 1
FC1=C=C2CCC2NC1 -> C=C(F)C#CCCC=N | 29 ± 1
FC1=C=C2CCC2NC1 -> C=N.FC#CC1=CCC1 | 50 ± 1
FC1=C=C2CCC2NC1 -> FC1=C=CCC/C=N/C1 | 56 ± 1
FC1=C=C2CCC2NC1 -> FC1=C[C@]23CC[C@H]2N3C1 | 74 ± 1
C=C(Cl)C(C)OC -> C/C=C(/C)Cl.C=O | 48 ± 1
C=C(Cl)C(C)OC -> C/C=C(\C)Cl.C=O | 51 ± 1
C=C(Cl)C(C)OC -> C=C(OC)C(C)Cl | 73 ± 1
C=C(Cl)C(C)OC -> C=C=C(C)OC.Cl | 75 ± 1
C=C(Cl)C(C)OC -> CO[C@]1(Cl)C[C@H]1C | 81 ± 2
C=C(Cl)C(C)OC -> C#CC(C)OC.Cl | 87 ± 1
OCC(CO)C1CCC1 -> C=C(CO)C1CCC1.O | 74 ± 1
OCC(CO)C1CCC1 -> C=O.OCCC1CCC1 | 95 ± 1
OCC(CO)C1CCC1 -> O.OC[C@H]1C[C@@H]2C[C@H]1C2 | 104 ± 1
C[C@@H](CN)[C@H](C)CO -> C=C(C)C(C)CN.O | 74 ± 1
C[C@@H](CN)[C@H](C)CO -> C=C(C)C(C)CO.N | 79 ± 1
C[C@@H](CN)[C@H](C)CO -> C=O.CCC(C)CN | 96 ± 1
C[C@@H](CN)[C@H](C)CO -> C=N.CCC(C)CO | 107 ± 1
C[C@@H](CN)[C@H](C)CO -> CC[C@@H](N)[C@H](C)CO | 123 ± 1
C/N=C1\CC(N)=C(N(C)N)C1 -> C/N=C1\CC(=N)/C(=N/C)C1.N | 38 ± 2
C/N=C1\CC(N)=C(N(C)N)C1 -> CN(N)C1=C(N)C[C@H]2[C@@H]1N2C | 70 ± 2
C=C(CCl)NC.CSCC#CCl -> C/N=C(/CCl)C/C(=C/Cl)CSC | 36 ± 1
C=CN1C(F)=C/C1=C/C -> C=C/N=C(\F)C=C=CC | 28 ± 1
C=C(C)/C(C)=N\C(C)O -> CC(C)=C(C)/N=C(/C)O | 35 ± 1
C=C(C)/C(C)=N\C(C)O -> C/C=N/C(C)=C(/C)CO | 48 ± 1
C=C(C)/C(C)=N\C(C)O -> CC(=O)/N=C(/C)C(C)C | 50 ± 1